Calculated reaction energies (electronic energies, gas phase; relative to separate molecules; products apart, ions in contact; closed-shell steps only; machine-learned potential, ±0.8 kcal/mol)

CC(C)=[C:1]1[CH2:2][CH:3]1[Cl:4] → CC(C)=[C:1]([CH:3]=[CH2:2])[Cl:4] (rearrangement): broken C1-C2, C3-Cl4; formed C1-Cl4; ΔE -19.4 kcal/mol

CC(=C1C[CH:2]1[Cl:3])[CH3:1] → CC(C1=[CH:2]C1)=[CH2:1].[ClH:3] (loss of hydrogen chloride): broken C1-H4, C2-Cl3; formed Cl3-H4; ΔE +29.0 kcal/mol

C[C:1](C)=C1C[CH:2]1[Cl:3] → C[C:1](C)(C1=[CH:2]C1)[Cl:3] ([1,3] shift of a group): broken C2-Cl3; formed C1-Cl3; ΔE +13.2 kcal/mol

---

C[N:1]1[C]C=C(F)[CH2:2]1 → C[N:1]=C=CC(F)=[CH2:2] (ring opening): broken N1-C2; ΔE -13.7 kcal/mol

FC1=C[C:2]N([CH3:1])C1 → FC1=C[CH:2]2N(C1)[CH2:1]2 (rearrangement): broken C1-H3; formed C1-C2, C2-H3; ΔE -15.7 kcal/mol

CN1CC(F)=[CH:1][C:2]1 → CN1CC(F)=[C:1]=[CH:2]1 ([1,2] hydrogen shift): broken C1-H3; formed C2-H3; ΔE +14.9 kcal/mol

---

C=C([SiH3])C[SH:1].O=[C:2]1NC(Cl)[O:3]1 → C=C([SiH3])C[S:1][C:2](=O)NC(Cl)[OH:3] (two become one): broken S1-H4, C2-O3; formed S1-C2, H4-O3; ΔE -27.3 kcal/mol

C=C(CS)[SiH3:1].ClC1N[C:3](=[O:2])O1 → C=C(CS)[SiH2:1][O:2][C@@H:3]1N[C@@H](Cl)O1 (addition): broken Si1-H4; formed Si1-O2, H4-C3; ΔE -23.8 kcal/mol

ClC1N[C:4](=[O:3])O1.[SiH3]C(=[CH2:1])[CH2:2]S → [SiH3]/C([CH2:1][C@:4]1([OH:3])N[C@@H](Cl)O1)=[CH:2]/S (addition): broken C2-H5; formed C1-C4, H5-O3; ΔE -3.9 kcal/mol

C=C(CS)[SiH3:1].O=[C:2]1NC(Cl)[O:3]1 → C=C(CS)[SiH2:1][O:3]C(Cl)N[CH:2]=O (two become one): broken Si1-H4, C2-O3; formed Si1-O3, H4-C2; ΔE -49.9 kcal/mol

O=C1OC(Cl)[NH:3]1.[SiH3][C:2](CS)=[CH2:1] → O=C1O[C@H](Cl)[N:3]1[CH2:1][C@H:2]([SiH3])CS (addition): broken N3-H4; formed C1-N3, C2-H4; ΔE -19.7 kcal/mol

---

CCO[N:1](C(N(C)N)=[O:4])[CH2:2][NH2:3] → CCO/[N:1]=C(/N(C)N)[OH:4].[CH2:2]=[NH:3] (fragmentation): broken N1-C2, N3-H5; formed O4-H5; ΔE +27.0 kcal/mol

CN(N)C([N:3](CN)[O:2][CH2:1]C)=[O:4] → CN(N)/C(=[N:3]/CN)[OH:4].C[CH:1]=[O:2] (loss of acetaldehyde): broken C1-H5, O2-N3; formed O4-H5; ΔE -19.0 kcal/mol

CCON(C[NH2:1])[C:2](=O)[N:3](C)N → CCON1C[NH:1][C:2]1=O.C[NH:3]N (fragmentation): broken N1-H4, C2-N3; formed N1-C2, N3-H4; ΔE +29.3 kcal/mol

CCON(C[NH2:1])[C:2](N(C)N)=[O:3] → CCON1C[NH:1][C:2]1(N(C)N)[OH:3] (rearrangement): broken N1-H4; formed N1-C2, O3-H4; ΔE +27.0 kcal/mol

---

C=C(ON)C(=[O:1])[CH2:2]CCSN → C=C(ON)/C([OH:1])=[CH:2]/CCSN ([1,3] hydrogen shift): broken C2-H3; formed O1-H3; ΔE +7.0 kcal/mol

NO[C:2](C(=O)CC[CH2:3]SN)=[CH2:1] → NO[C@@:2]1([CH3:1])C(=O)CC[C@H:3]1SN (rearrangement): broken C3-H4; formed C1-H4, C2-C3; ΔE -16.4 kcal/mol

---

C=C/C(NC)=C(/C)[C:1](C)(N)[Cl:2] → C=C/C(NC)=C(/C)[C:1](C)=[NH2+].[Cl-:2] (dissociation): broken C1-Cl2; ΔE -0.9 kcal/mol

C=C/C(NC)=[C:1](/C)[C:2](C)([NH2:3])[Cl:4] → C=C/C(=[NH+]/C)[CH:1](C)[C:2](C)=[NH:3].[Cl-:4] (loss of chloride): broken C2-Cl4, N3-H5; formed C1-H5; ΔE +10.5 kcal/mol

C=C/[C:1](NC)=[C:2](/C)[C:3](N)([CH3:4])[Cl:5] → C=C[C@:1](NC)([C@@H:2](C)[C:3](N)=[CH2:4])[Cl:5] (rearrangement): broken C3-Cl5, C4-H6; formed C1-Cl5, C2-H6; ΔE -0.8 kcal/mol